Calculated reactions, lowest barriers found (gas phase, electronic energies; reactants and products apart; ±0.5 kcal/mol)

NC(O)(F)CCO

| product | barrier (kcal/mol) | reaction energy (kcal/mol) |
|---|---|---|
| F.NC(=O)CCO | 26.3 | -2.8 |
| F.N=C(O)CCO | 28.4 | 10.8 |
| N.O=C(F)CCO | 37.3 | 4.6 |
| N=C(F)CCO.O | 63.0 | 17.1 |
| C=CC(N)(O)F.O | 70.9 | 15.6 |

C1=CPCCC1.C=NC1(Br)CO1

| product | barrier (kcal/mol) | reaction energy (kcal/mol) |
|---|---|---|
| Br[C@]1(NC[C@@H]2C=CCCP2)CO1 | 31.3 | -21.6 |
| CN([C@H]1C=PCCC1)[C@@]1(Br)CO1 | 36.3 | -18.9 |